Computed reactions, easiest found (electronic energies, gas phase; reactants and products apart; closed-shell steps only)

**CNC.COC(=O)/C=C/O**
→ CNCC(O)/C=C(\O)OC: barrier 258 ± 3 kJ/mol   energy change 1 ± 3 kJ/mol  (addition)

---

**C=CC(=O)OC.CS**
→ CO/C(O)=C/CSC: barrier 96 ± 3 kJ/mol   energy change 5 ± 2 kJ/mol  (addition)
→ C=CC(O)(OC)SC: barrier 166 ± 2 kJ/mol   energy change 27 ± 2 kJ/mol  (addition)
→ COC(=O)CCSC: barrier 195 ± 2 kJ/mol   energy change -95 ± 2 kJ/mol  (addition)
→ CO/C(O)=C/CCS: barrier 246 ± 2 kJ/mol   energy change 6 ± 2 kJ/mol  (addition)
→ COC(=O)CCCS: barrier 345 ± 2 kJ/mol   energy change -102 ± 2 kJ/mol  (addition)

---

**COC(=O)/C=C/Cl.S**
→ CO/C(O)=C/C(S)Cl: barrier 120 ± 2 kJ/mol   energy change 23 ± 2 kJ/mol  (addition)
→ COC(O)(S)/C=C/Cl: barrier 156 ± 2 kJ/mol   energy change 44 ± 2 kJ/mol  (addition)
→ CO.O=C(S)/C=C/Cl: barrier 189 ± 2 kJ/mol   energy change 47 ± 2 kJ/mol

---

**C#C/C(C)=C\N.C=C(F)CCF**
→ C=C(C=N)C(=C)C(C)(F)CCF: barrier 260 ± 9 kJ/mol   energy change -142 ± 4 kJ/mol

---

**CCSC(=N)Cl.COC1NS1**
→ CCS/C=N\Cl.COC1NS1: barrier 312 ± 3 kJ/mol   energy change 108 ± 3 kJ/mol

---

**C/C(NN)=C1\N=CNN1**
→ CC(=N)c1nc[nH]n1.N: barrier 96 ± 3 kJ/mol   energy change -205 ± 3 kJ/mol  (loss of ammonia)
→ C/C(=[NH+]\N)C(=N)[N-]C=N: barrier 130 ± 3 kJ/mol   energy change -13 ± 3 kJ/mol  (ring opening)
→ C/C(=[NH+]/N)C(=N)[N-]C=N: barrier 171 ± 9 kJ/mol   energy change 2 ± 3 kJ/mol  (ring opening)
→ CC(NN)c1ncn[nH]1: barrier 325 ± 3 kJ/mol   energy change -141 ± 3 kJ/mol  ([1,5] hydrogen shift)

---

**S=C(Cl)N1CC=CN1**
→ C=C/C=[NH+]\N=C(/[S-])Cl: barrier 155 ± 2 kJ/mol   energy change 32 ± 2 kJ/mol  (ring opening)
→ N=C/C=C\N=C(/S)Cl: barrier 215 ± 9 kJ/mol   energy change -26 ± 2 kJ/mol
→ N=CC1CN1C(=S)Cl: barrier 231 ± 9 kJ/mol   energy change 28 ± 2 kJ/mol  ([1,3] shift of a group)

---

**COC(=O)/C=C/OC(F)(F)F.c1c[nH]cn1**
→ CO/C(O)=C/C(OC(F)(F)F)c1ncc[nH]1: barrier 189 ± 5 kJ/mol   energy change -22 ± 5 kJ/mol  (addition)
→ COC(=O)[C@H](COC(F)(F)F)[C@@H]1C=NC=N1: barrier 228 ± 5 kJ/mol   energy change -29 ± 5 kJ/mol  (addition)
→ COC(=O)/C=C(/OC(F)(F)F)C1N=CCN1: barrier 236 ± 5 kJ/mol   energy change 30 ± 5 kJ/mol  (addition)

---

**C#CSCO.C/C(S)=C(/O)S**
→ C=C(SCO)C(C)(S)C(=O)S: barrier 77 ± 3 kJ/mol   energy change -208 ± 3 kJ/mol  (addition)
→ CC(S)(/C=C/SCO)C(=O)S: barrier 90 ± 3 kJ/mol   energy change -219 ± 3 kJ/mol  (addition)

---

**CC1(O)N=COC1=N**
→ C[C@]12N=CO[C@@]1(N)O2: barrier 161 ± 2 kJ/mol   energy change 63 ± 2 kJ/mol
→ CC(=O)C(=N)OC=N: barrier 217 ± 2 kJ/mol   energy change 30 ± 2 kJ/mol
→ C/C(C#N)=N/C=O.O: barrier 257 ± 2 kJ/mol   energy change 61 ± 2 kJ/mol  (loss of water)
→ CC1=NC(O)OC1=N: barrier 264 ± 2 kJ/mol   energy change -30 ± 2 kJ/mol  ([1,3] shift of a group)

---

**C=[N+](C)[O-].COC(=O)/C=C\O**
→ COC(=O)[C@H]1CN(C)O[C@H]1O: barrier 59 ± 3 kJ/mol   energy change -101 ± 3 kJ/mol  ([3+2] cycloaddition)

---

**C[C@H]1O[C@]1(C)Cl**
→ C=C1OC1C.Cl: barrier 209 ± 2 kJ/mol   energy change 117 ± 2 kJ/mol  (loss of hydrogen chloride)
→ CC(=O)C(C)Cl: barrier 239 ± 9 kJ/mol   energy change -90 ± 2 kJ/mol
→ C=CC(C)(O)Cl: barrier 257 ± 2 kJ/mol   energy change -42 ± 2 kJ/mol
→ C=C(Cl)C(C)O: barrier 272 ± 2 kJ/mol   energy change -28 ± 2 kJ/mol